Retro-[4+2] cycloaddition, calculated barrier (gas phase, electronic energies; closed-shell steps only; machine-learned potential, ±0.03 eV)

(barrier; eV)
F[C@@H]1CC[C@H]2N=C12 | C=C.F/C=C1C=N\1 | 2.56
CC1=C=C(O)CCN1 | C=C.CC(=N)C#CO | 2.53
CC1=C(Br)CSCC1 | C=C(C)C(=C)Br.C=S | 2.33
CCC1(N)CCC(C)=CS1 | C=C(C)C=S.C=C(N)CC | 2.31
CC1CN=C(CO)ON1 | C=NC(=O)CO.CC=N | 1.35
FC1=COC(=S)SC1 | C=C(F)C=O.S=C=S | 1.49
CNCC1CN=CC(=S)O1 | C=NC=C=S.CNCC=O | 3.00
C=C1C=C=C(C)CS1 | C=C=CC#CC.C=S | 2.19
CCC1C=NOC(=S)N1C | CC/C=C/N=O.CN=C=S | 2.69
CC1=C=C(C)CC(=O)C1 | C=C(C)C#CC.C=C=O | 2.54